Easiest reactions found, calculated (gas phase, no zero-point energy; reactants and products apart; closed-shell steps only; machine-learned potential)

**BrC1=CC1Br.CC1=C=[S+][C-]=C1C**

| product | barrier (kcal/mol) | reaction energy (kcal/mol) |
|---|---|---|
| CC1=C(C)[C@@]2([C@@]3(Br)C=C3Br)S[C@@H]12 | 37.7 ± 0.9 | -65.2 ± 0.9 |

---

**COCN/C(C)=C(\N)O**

| product | barrier (kcal/mol) | reaction energy (kcal/mol) |
|---|---|---|
| COCN/C(C)=C(\[NH3+])[O-] | 40.2 ± 0.6 | +17.1 ± 0.6 |
| COCNC(C)C(N)=O | 43.4 ± 0.7 | -23.0 ± 0.6 |
| COCNC(C)=C=N.O | 68.0 ± 0.6 | +26.5 ± 0.6 |
| C=O.CC(=N)C(C)(N)O | 73.3 ± 0.6 | +0.6 ± 0.6 |

---

**C=C(C)CC1CCN1C**

| product | barrier (kcal/mol) | reaction energy (kcal/mol) |
|---|---|---|
| C=CCC(=C)C.C=NC | 62.3 ± 2.1 | +16.2 ± 0.6 |
| C=C.C=C(C)C/C=N/C | 62.6 ± 2.1 | +13.3 ± 0.6 |
| C=C(C)/C=C/CCNC | 83.8 ± 0.6 | -7.7 ± 0.6 |

---

**B[C@@](CO)(/N=C\F)[C@H](O)S**

| product | barrier (kcal/mol) | reaction energy (kcal/mol) |
|---|---|---|
| OCC([BH2-][OH2+])(C=S)/N=C\F | 38.4 ± 0.7 | -9.2 ± 0.7 |
| BC(C=O)(CO)/N=C\F.S | 49.1 ± 0.7 | +11.8 ± 0.7 |

---

**OC(=S)C(F)OCS**

| product | barrier (kcal/mol) | reaction energy (kcal/mol) |
|---|---|---|
| O=C(S)C(F)OCS | 32.7 ± 0.6 | -1.3 ± 0.6 |
| O[C@@]1(S)SCO[C@H]1F | 42.5 ± 0.6 | -5.1 ± 0.6 |
| C=S.OC(=S)C(O)F | 48.4 ± 0.6 | +14.5 ± 0.6 |
| FC1OCSC1=S.O | 51.6 ± 0.6 | -0.7 ± 0.6 |
| O/C(S)=C\F.O=CS | 57.1 ± 0.6 | +19.8 ± 0.6 |
| FCS.O=CC(O)=S | 60.8 ± 0.6 | +10.5 ± 0.6 |
| O/C(S)=C(\F)OCS | 66.9 ± 0.6 | +18.5 ± 0.6 |

---

**NC=C=C1CCP1**

| product | barrier (kcal/mol) | reaction energy (kcal/mol) |
|---|---|---|
| N=CC#CCCP | 46.1 ± 2.1 | +1.6 ± 0.5 |
| [NH3+]/C=[C-]\C1=PCC1 | 48.4 ± 0.5 | +40.1 ± 0.5 |
| N/C=C1/C2CCP12 | 48.9 ± 2.1 | -11.6 ± 0.5 |
| N=C/C=C1/CCP1 | 50.2 ± 0.5 | -17.5 ± 0.5 |
| C=C.NC=C=C=P | 53.2 ± 2.1 | +26.3 ± 0.5 |
| C=C=C=CN.C=P | 53.6 ± 2.1 | +35.7 ± 0.5 |
| N/C=C/C1=CCP1 | 77.3 ± 0.6 | -18.6 ± 0.5 |

---

**C[C@@]1(Br)S[C@]1(O)Cl**

| product | barrier (kcal/mol) | reaction energy (kcal/mol) |
|---|---|---|
| CC(S)(Br)C(=O)Cl | 27.6 ± 0.5 | -15.8 ± 0.5 |
| CC1(Br)SC1=O.Cl | 38.1 ± 0.5 | +5.6 ± 0.5 |
| CC(Cl)(Br)C(O)=S | 43.2 ± 0.5 | -12.5 ± 0.5 |
| C=C(Br)C(O)(S)Cl | 55.7 ± 0.5 | +2.8 ± 0.5 |

---

**CC(O)(O)C(C)(O)OC=O**

| product | barrier (kcal/mol) | reaction energy (kcal/mol) |
|---|---|---|
| CC(=O)C(C)(O)O.O=CO | 17.8 ± 0.4 | +8.5 ± 0.4 |
| C=C(O)C(C)(O)O.O=CO | 41.5 ± 0.4 | +21.1 ± 0.4 |
| CC(=O)C(C)(O)OC=O.O | 47.5 ± 0.4 | +9.3 ± 0.4 |

---

**C[C@@H](S)[C@@](C)(N)O**

| product | barrier (kcal/mol) | reaction energy (kcal/mol) |
|---|---|---|
| CC(=O)C(C)S.N | 38.8 ± 0.5 | +8.8 ± 0.5 |
| CC(=N)C(C)S.O | 55.8 ± 0.5 | +13.3 ± 0.5 |
| C=C(N)C(C)S.O | 57.3 ± 0.5 | +16.4 ± 0.5 |
| C/C(N)=C(/C)S.O | 58.8 ± 0.5 | +15.7 ± 0.5 |
| CC(N)=O.CCS | 74.4 ± 0.5 | +0.9 ± 0.5 |
| CC(C)C(N)(O)S | 82.3 ± 0.5 | +3.5 ± 0.5 |

---

**C=C(CS)CC#N**

| product | barrier (kcal/mol) | reaction energy (kcal/mol) |
|---|---|---|
| CC1(CC#N)CS1 | 56.4 ± 0.5 | -4.9 ± 0.5 |
| C=C1CSC(=N)C1 | 61.1 ± 0.5 | -4.2 ± 0.5 |
| C=C1C[C]NSC1 | 69.1 ± 0.5 | +47.3 ± 0.5 |
| C=C(CS)C1C=N1 | 79.0 ± 2.1 | +43.0 ± 0.5 |
| C=C=CS.C=C=N | 85.3 ± 0.5 | +63.2 ± 0.5 |
| C#CCS.C=C=N | 86.1 ± 0.5 | +65.3 ± 0.5 |
| N=C1C=C(CS)C1 | 105.6 ± 0.5 | +22.6 ± 0.5 |

---

**C/C=N\C(N)F.C[B-]12[NH2+]C1C2=O**

| product | barrier (kcal/mol) | reaction energy (kcal/mol) |
|---|---|---|
| C/C=N\C(F)[NH2+][B-]1(C)[NH2+]C=C1[O-] | -6.3 ± 0.8 | -21.3 ± 0.8 |

---

**C[C@@H]1NC[C@@H](OCO)N1**

| product | barrier (kcal/mol) | reaction energy (kcal/mol) |
|---|---|---|
| C=O.C[C@@H]1NC[C@@H](O)N1 | 47.8 ± 0.6 | +15.7 ± 0.6 |
| CC1N=CCN1.OCO | 49.2 ± 0.6 | +10.6 ± 0.6 |
| C/C=N/C(CN)OCO | 59.1 ± 0.6 | +5.4 ± 0.6 |
| C/C=N\C(CN)OCO | 69.0 ± 0.6 | +10.2 ± 0.6 |